Isomers by computed energy, eV (gas phase, electronic energies; best shapes found; from a machine-learned potential, ±0.02 eV)

isomer,energy
CNN/C=C(/C)C=S,0.00
CC1=CSN(C)NC1,0.20
C/N=N/CC(C)C=S,0.27
C/N=N\CC(C)C=S,0.60